Computed reactions, easiest found (gas phase, electronic energies)

Reactant: C[C@H](O)C1=CN[C@]2(O)N[C@H]12
Product: CC(O)/C(C=N)=C/C(=N)O
Reaction energy: -16.4 ± 0.7 kcal/mol
Barrier: 27.9 ± 0.8 kcal/mol

Reactant: C[C@H](O)C1=CN[C@]2(O)N[C@H]12
Product: C[C@H](O)C1=CNC(=O)[C@@H]1N
Reaction energy: -34.9 ± 0.7 kcal/mol
Barrier: 30.0 ± 0.7 kcal/mol

Reactant: C[C@H](O)C1=CN[C@]2(O)N[C@H]12
Product: CC(O)C1=CN=C(O)NC1
Reaction energy: -29.9 ± 0.7 kcal/mol
Barrier: 45.2 ± 0.8 kcal/mol

Reactant: C[C@H](O)C1=CN[C@]2(O)N[C@H]12
Product: C[C@H](O)/C(=C/N)[C@H]1NC1=O
Reaction energy: 6.2 ± 0.7 kcal/mol
Barrier: 52.6 ± 0.8 kcal/mol

Reactant: C[C@H](O)C1=CN[C@]2(O)N[C@H]12
Product: CC(O)C1=CNC(O)=NC1
Reaction energy: -29.3 ± 0.7 kcal/mol
Barrier: 55.4 ± 0.7 kcal/mol

Reactant: C[C@H](O)C1=CN[C@]2(O)N[C@H]12
Product: C[C@H](O)C1=CN=C(O)[C@@H]1N
Reaction energy: -21.3 ± 0.7 kcal/mol
Barrier: 56.9 ± 0.7 kcal/mol

Reactant: C[C@H](O)C1=CN[C@]2(O)N[C@H]12
Product: CC(O)C1=CNC(=O)NC1
Reaction energy: -43.7 ± 0.7 kcal/mol
Barrier: 66.3 ± 0.7 kcal/mol

* * *

Reactant: OCC1=NOO1
Product: O=NC(=O)CO
Reaction energy: -48.1 ± 2.0 kcal/mol
Barrier: 16.4 ± 2.1 kcal/mol